Calculated barriers (gas phase, no zero-point energy; relative to separate molecules; closed-shell steps only; machine-learned potential, ±3 kJ/mol)

**CN(C)C.SCC1CO1**
* CN(C)C.OC/C=C/S, barrier 137 kJ/mol

* * *

**CN(C)C.FC(F)(F)OCS**
* CNC.CSCOC(F)(F)F, barrier 268 kJ/mol

* * *

**CN(C)C.FCCS**
* CNC.CSCCF, barrier 278 kJ/mol